Calculated reactions, lowest barriers found (electronic energies, gas phase; relative to separate molecules; products in contact; machine-learned potential)

C=C1C(=N)C1=S.C=C1CCN=N1

| product | reaction energy (kJ/mol) | barrier (kJ/mol) |
|---|---|---|
| C=C1CC[N+](CC2=C([S-])C2=N)=N1 | -44 ± 4 | 20 ± 4 |
| C=C1C(=N)C1(S)CC1=CCN=N1 | -136 ± 4 | 54 ± 4 |
| C=C1C(=N)C1=[SH+].C=C1CC=N[N-]1 | 73 ± 9 | 159 ± 9 |